[4+2] cycloaddition, calculated barrier and reaction energy (gas phase, electronic energies; relative to separate molecules; machine-learned potential, ±0.9 kcal/mol)

(barrier, reaction energy; kcal/mol)
- C/N=C1\CC1=O.C1=NC2=C(C1)S2 → CN1[C@H]2C[C@]3(SC3=N2)[C@]12CC2=O: 3.0, -51.2
- Brc1ccoc1.O=C=C=CCBr → O=C=C1[C@H](CBr)[C@@H]2O[C@H]1C=C2Br: 9.8, -28.2
- O=C1SSOC=C2CN12.O=C=C1CC=N1 → O=C1C2=N[C@H](C2)[C@@]23CN2C(=O)SSO[C@@H]13: 20.3, -17.2
- Brc1ccoc1.O=C=C=CCBr → BrCC=C=C1O[C@H]2C=C(Br)[C@@H]1O2: 20.4, 0.5
- C=CC(=O)PF.CC(=O)C12O[S+]1[C-]2O → C[C-]1OCC(C(=O)PF)C2(O)[S+]3OC132: 24.3, -17.4
- C=CC=C(C)C.NC1=CCP1F → CC1(C)C=CC[C@H]2CP(F)[C@]21N: 24.5, -33.8
- O=C1SSOC=C2CN12.O=C=C1CC=N1 → O=C1O[C@]2(SSOC=C3CN32)[C@@H]2CC1=N2: 25.8, 4.8
- CN1CC1=C=O.Cc1ncc(F)o1 → CN1C[C@]12C(=O)[C@@]1(F)C=N[C@]2(C)O1: 27.6, -36.4
- C/C=N\C=N.C=C=C1C=CN1 → C=C1C2=C[C@H](N2)N[C@@H]1/N=C\C: 29.3, 1.6
- C#C/N=C/C.NSC(N)=C=O → C[C@H]1N=C=C[C@](N)(SN)C1=O: 30.2, -31.4
- NC1NC(=S)O1.O=C(F)C1=COO1 → N[C@H]1N[C@]2(OC(F)=C3OO[C@@H]3S2)O1: 30.5, 15.8
- Brc1ccoc1.O=C=C=CCBr → BrC[C@H]1C#CO[C@@]2(Br)C=CO[C@@H]12: 41.8, 36.7